C[Si](C)(C)C#N with 10 partners: lowest calculated barriers found (electronic energies, gas phase; reactants and products apart; closed-shell steps only; from a machine-learned potential, ±0.6 kcal/mol)

| partner | products | barrier (kcal/mol) | reaction energy (kcal/mol) |
|---|---|---|---|
| silane | C[Si](C)(C)/C=N/[SiH3] | 57.7 | -4.9 |
| ozone | C[Si](C)(C)C1=NOOO1 | 17.7 | -12.8 |
| hydrogen cyanide | [C-]#[N+]/C=N\[Si](C)(C)C | 49.6 | 10.1 |
| hydrogen bromide | C[Si](C)(C)C(=N)Br | 27.8 | 2.9 |
| cyclopentadiene | C[Si](C)(C)C1=N[C@@H]2C=C[C@H]1C2 | 28.7 | 7.9 |
| 2-methoxybutadiene | COC1=CCN=C([Si](C)(C)C)C1 | 32.3 | -9.4 |
| hydroxylamine | C.C[Si](C)(C#N)NO | 46.7 | -10.6 |
| methylborane | CB/N=C\[Si](C)(C)C | 7.7 | -26.3 |
| isoprene | CC1=CCN=C([Si](C)(C)C)C1 | 31.5 | -9.4 |
| ammonia | C.C[Si](C)(N)C#N | 48.2 | -14.7 |